Calculated reaction energies (gas phase, no zero-point energy; products apart; closed-shell steps only; machine-learned potential)

product, reaction energy (kcal/mol)

Start: C/[BH-]=C1\C#[N+]CC1=C=O
C=C(C#[O+])/C(=[BH-]/C)C#N	-36.7 ± 2.1  (ring opening)
C/B=C1\C#[N+]C\C1=C/[O-]	15.5 ± 2.1  ([1,4] hydrogen shift)

Start: CNCSC(N)F
CNCSC=N.F	11.5 ± 0.5  (loss of hydrogen fluoride)
C=NC.NC(F)S	18.4 ± 0.5
CNCS.N=CF	15.5 ± 0.5
CCNSC(N)F	-0.4 ± 0.5

Start: C[Si](C)(C)[SiH2][Cl+][Al-]([Cl])([Cl])[Cl]
C[Si](C)(C)[Cl+][Al-]([Cl])([Cl])[Cl+][SiH2-]	37.6 ± 0.7  ([1,4] shift of a group)

Start: C=CNC(C)(C)OC
C=C(C)OC.CC=N	15.3 ± 0.6
C=CNC(=C)C.CO	17.6 ± 0.6  (loss of methanol)
C=CN=C(C)C.CO	14.9 ± 0.6  (loss of methanol)
C/C=N/C(C)(C)OC	-4.7 ± 0.6  ([1,3] hydrogen shift)
C=CNC.CC(C)=O	3.1 ± 0.6  (loss of acetone)
C.C=C/N=C(/C)OC	11.2 ± 0.6  (loss of methane)

Start: C=C(CN)O[C@@H](C)[C@](N)(F)S
C=C(CN)O[C@@H](C)[C@]([NH3+])(F)[S-]	19.4 ± 0.8  ([1,3] hydrogen shift)
C=C(CN)OC(C)C(N)=S.F	-3.2 ± 0.8  (loss of hydrogen fluoride)

Start: C=C[SiH](CO)/N=C/C
C/C=N/[SiH]=C/C.C=O	42.9 ± 0.6  (loss of formaldehyde)
C=C[Si@@H]1CO[C@H](C)N1	-9.9 ± 0.6
C=CN1[C@@H](C)[Si@@H]1CO	25.6 ± 0.6
C=C/[SiH]=N/CC.C=O	45.0 ± 0.6  (loss of formaldehyde)
C/C=N/[SiH]1CCOC1	-8.7 ± 0.6
C=CN[SiH](C=C)CO	0.0 ± 0.6  ([1,3] hydrogen shift)
C/C=N/[Si@@H]1CO[C@H]1C	9.7 ± 0.6
C=C[Si-](CO)/[NH+]=C/C	32.5 ± 0.6  ([1,2] hydrogen shift)